Ring closure (ring of 4), calculated (gas phase, electronic energies; closed-shell steps only; from a machine-learned potential, ±0.03 eV)

reaction energy, barrier in eV
C=C(C#N)C(Br)=C=CC>>C/C=C1\CC(C#N)=C1Br  -0.35  1.52
C=C(/C=C/C)C(Cl)=C=O>>CC1C=C(C(Cl)=C=O)C1  0.34  1.81
C=C(C)c1ccc(N)s1>>CC1=C2SC(N)=CC2C1  1.47  2.38
C=CC(S)=C=CC>>C/C=C1\CC=C1S  -0.25  1.50
C=C(C)c1ccc(S)s1>>CC1=C2SC(S)=CC2C1  1.55  2.52
C=C(C)c1ccc(CC#N)s1>>CC1=C2SC(CC#N)=CC2C1  1.47  2.43
C=C=C(C=C(C)C)CS>>C=C1C(CS)=CC1(C)C  -0.22  1.66
Clc1ccc(-c2cccs2)cc1>>ClC1=C[C@H]2C(=C3SC=C[C@@H]32)C=C1  3.10  3.27
C=CC(=C)C(C)B(C)N>>CB(N)C(C)C1=CCC1  0.42  1.98
C=C(Cl)C1=CCC=C=C1C>>CC1=C=CCC2CC(Cl)=C12  0.29  1.70